Calculated reactions, lowest barriers found (electronic energies, gas phase; reactants and products apart; closed-shell steps only; from a machine-learned potential)

reaction, reaction energy, barrier (kcal/mol)
C#CCOC.CN/N=C(/C)N>>CNNC(C)(N)C=C=COC,-5.7 ± 0.8,36.8 ± 0.8
C#CCOC.CN/N=C(/C)N>>C=C(COC)N(NC)C(C)=N,-28.2 ± 0.8,39.2 ± 0.8
CS[C@H](S)[Si@@]1(O)C[C@H](C)PS1>>C[SH+]C([S-])[Si]1(O)CC(C)PS1,29.2 ± 0.8,38.1 ± 0.8
CC/N=C1/CN=C(C)CO1>>C=NC(=C)C.CCN=C=O,13.9 ± 0.7,60.1 ± 0.7
CC/N=C1/CN=C(C)CO1>>CCNC1=CN=C(C)CO1,3.4 ± 0.7,64.3 ± 0.7
CC/N=C1/CN=C(C)CO1>>CC/N=C/C/N=C(/C)C=O,16.0 ± 0.7,76.8 ± 0.7
CC/N=C1/CN=C(C)CO1>>C/C=N/C(=O)CN=C(C)C,-2.4 ± 0.7,80.8 ± 0.7
C=NC#CC=C=O>>C#C[C]N=C.[C-]#[O+],32.0 ± 0.5,48.2 ± 0.5
C=NC#CC=C=O>>O=C1C=C=C=NC1,20.6 ± 0.5,54.9 ± 0.6
C=NC#CC=C=O>>CN=C=C=C=C=O,17.2 ± 2.1,82.1 ± 0.5